Computed reactions, easiest found (gas phase, no zero-point energy; reactants and products apart; closed-shell steps only)

{"reactant": "C#N.O=C/C=C/c1ccccc1", "reactions_kcal_mol": [{"product": "O=C[C@H]1C=C2C=CC=C[C@H]2C=N1", "reaction_energy": 9.2, "barrier": 41.7, "error": 0.9, "type": "[4+2] cycloaddition"}, {"product": "O=C/C=C/C1=C[C@H]2C=C[C@@H]1C=N2", "reaction_energy": 21.2, "barrier": 43.6, "error": 0.9, "type": "[4+2] cycloaddition"}, {"product": "N#CC1C=CC=C/C1=C/CC=O", "reaction_energy": 9.6, "barrier": 55.6, "error": 0.9, "type": "addition"}]}


{"reactant": "C[C@H](S)[C@@H](O)C(C)(C)S", "reactions_kcal_mol": [{"product": "C=CC(O)C(C)(C)S.S", "reaction_energy": 23.6, "barrier": 66.8, "error": 0.7, "type": "loss of hydrogen sulfide"}, {"product": "C=C(C)[C@H](O)[C@H](C)S.S", "reaction_energy": 21.2, "barrier": 70.6, "error": 0.7, "type": "loss of hydrogen sulfide"}, {"product": "C/C(S)=C\\C(C)(C)S.O", "reaction_energy": 14.9, "barrier": 70.9, "error": 0.6, "type": "loss of water"}, {"product": "C.CC(=S)[C@H](O)[C@H](C)S", "reaction_energy": 13.8, "barrier": 87.1, "error": 2.1, "type": "loss of methane"}, {"product": "CC(C)S.CC(S)C=O", "reaction_energy": 15.0, "barrier": 89.3, "error": 0.6}]}


{"reactant": "C#CC(CO)(CO[SiH2]Cl)OC", "reactions_kcal_mol": [{"product": "C=C=C(CO)CO[SiH2]Cl.C=O", "reaction_energy": 9.2, "barrier": 46.4, "error": 0.8, "type": "loss of formaldehyde"}, {"product": "C=C=C(CO[SiH2]Cl)OC.C=O", "reaction_energy": 18.8, "barrier": 49.3, "error": 0.8, "type": "loss of formaldehyde"}, {"product": "C=C1[Si@H](Cl)OC[C@]1(CO)OC", "reaction_energy": -37.5, "barrier": 51.1, "error": 0.8}, {"product": "CO[C@]1(CO)C=C[Si@H](Cl)OC1", "reaction_energy": -40.9, "barrier": 60.2, "error": 0.8}, {"product": "C=C1OCC1(CO[SiH2]Cl)OC", "reaction_energy": -8.4, "barrier": 82.9, "error": 0.8}, {"product": "C#CC(CO[SiH2]Cl)OC.C=O", "reaction_energy": 22.2, "barrier": 95.5, "error": 0.8, "type": "loss of formaldehyde"}]}